Calculated reaction path (gas phase, no zero-point energy; machine-learned potential, ±0.8 kcal/mol)

CS[C@@H]1C(=O)NC(=O)[C@@H]1CCO → CS[C@@H]1C(O)=NC(=O)[C@@H]1CCO ([1,3] hydrogen shift)

Start (Å)
O 3.0 1.1 0.1
C 1.8 1.0 0.1
N 0.9 1.9 0.6
C -0.4 1.6 0.4
O -1.4 2.2 0.9
C -0.5 0.3 -0.4
C 1.0 -0.2 -0.3
C -1.6 -0.6 -0.1
C -2.9 -0.2 -1.0
O -3.2 1.1 -1.1
S 1.1 -1.4 1.0
C 2.8 -1.9 0.9
H 1.2 2.8 1.1
H -0.6 0.7 -1.5
H 1.4 -0.6 -1.2
H -1.9 -0.5 0.9
H -1.4 -1.6 -0.3
H -2.7 -0.6 -2.0
H -3.7 -0.8 -0.6
H -2.9 1.6 -0.2
H 3.0 -2.7 1.6
H 3.0 -2.3 -0.1
H 3.5 -1.1 1.1

Saddle point (Å), 54.9 kcal/mol above the start
O 2.9 1.3 0.4
C 1.6 1.0 0.2
N 0.9 2.0 0.6
C -0.5 1.6 0.4
O -1.4 2.2 0.8
C -0.5 0.4 -0.4
C 0.9 -0.2 -0.3
C -1.7 -0.6 -0.1
C -2.9 -0.3 -0.9
O -3.2 1.1 -1.0
S 1.1 -1.5 0.9
C 2.8 -1.9 0.8
H 2.1 2.4 0.9
H -0.6 0.7 -1.5
H 1.3 -0.6 -1.3
H -1.9 -0.4 1.0
H -1.4 -1.6 -0.2
H -2.7 -0.6 -1.9
H -3.8 -0.8 -0.5
H -3.0 1.5 -0.2
H 3.0 -2.7 1.5
H 3.1 -2.2 -0.2
H 3.4 -1.0 1.0

Product (Å), 17.3 kcal/mol from the start
O 2.8 1.3 0.3
C 1.5 1.2 0.3
N 0.7 2.1 0.7
C -0.6 1.7 0.4
O -1.6 2.2 0.8
C -0.6 0.4 -0.4
C 0.9 -0.1 -0.2
C -1.7 -0.6 -0.1
C -2.9 -0.4 -1.0
O -3.3 1.0 -1.1
S 1.1 -1.4 1.0
C 2.8 -1.8 0.8
H 3.0 2.2 0.7
H -0.7 0.7 -1.5
H 1.4 -0.4 -1.1
H -2.0 -0.5 1.0
H -1.4 -1.6 -0.2
H -2.7 -0.7 -2.0
H -3.7 -1.0 -0.6
H -3.0 1.5 -0.3
H 3.0 -2.7 1.5
H 3.0 -2.1 -0.2
H 3.4 -1.0 1.1

Changing bonds at start, saddle and product (Å; atoms numbered as listed): N3–H13 1.01, 1.34, 2.31; O1–H13 2.64, 1.35, 0.97


CO[C@H]1S[C@@H]2[C@@H](CN)[C@@H]21 → CO/C=C/C(C=S)CN

Start (Å)
C -0.5 3.6 0.2
O -0.7 2.3 0.7
C -0.3 1.3 -0.2
S 1.5 1.1 -0.4
C 1.1 -0.4 0.4
C 0.1 -1.2 -0.4
C -0.2 -2.6 0.1
N 0.7 -3.6 -0.4
C -0.4 -0.1 0.4
H -1.1 3.7 -0.7
H -0.8 4.3 1.0
H 0.5 3.8 -0.0
H -0.8 1.4 -1.1
H 1.7 -0.8 1.2
H 0.1 -1.1 -1.5
H -1.2 -2.9 -0.2
H -0.2 -2.6 1.2
H 1.7 -3.4 -0.1
H 0.7 -3.7 -1.4
H -1.1 -0.2 1.3

Saddle point (Å), 31.9 kcal/mol above the start
C -0.7 3.5 0.0
O -0.8 2.3 0.7
C -0.6 1.2 -0.0
S 2.0 1.0 -0.2
C 1.1 -0.3 0.4
C 0.1 -1.1 -0.3
C -0.1 -2.6 0.1
N 0.9 -3.5 -0.5
C -0.5 -0.1 0.6
H -1.4 3.6 -0.8
H -0.8 4.3 0.8
H 0.3 3.6 -0.4
H -0.6 1.3 -1.1
H 1.5 -0.9 1.3
H 0.0 -0.9 -1.4
H -1.1 -2.9 -0.2
H -0.1 -2.6 1.2
H 1.8 -3.2 -0.2
H 0.8 -3.5 -1.5
H -0.9 -0.2 1.6

Product (Å), -6.3 kcal/mol from the start
C -2.1 3.1 0.1
O -1.6 2.0 0.8
C -0.8 1.2 0.1
S 3.5 -0.4 -0.4
C 2.1 -0.6 0.4
C 0.8 -0.7 -0.1
C 0.3 -2.2 0.0
N 1.0 -3.2 -0.8
C -0.2 0.2 0.7
H -2.7 2.8 -0.8
H -2.8 3.6 0.7
H -1.3 3.7 -0.3
H -0.6 1.5 -0.9
H 2.2 -0.7 1.5
H 0.8 -0.5 -1.1
H -0.7 -2.2 -0.3
H 0.3 -2.5 1.1
H 2.0 -3.2 -0.5
H 1.0 -2.9 -1.7
H -0.4 -0.1 1.7

Changing bonds at start, saddle and product (Å; atoms numbered as listed): C3–S4 1.87, 2.68, 4.60; C5–C9 1.51, 1.68, 2.45


C#CC[C@@H]1C(=O)NC(=O)[C@H]1C#CC → C#CCC(C=C=CC)C(=O)N=C=O

Start (Å)
O -1.7 1.9 1.7
C -1.5 1.2 0.8
N -2.5 0.8 -0.1
C -2.0 0.1 -1.2
O -2.7 -0.4 -2.0
C -0.5 0.0 -1.1
C -0.2 0.7 0.3
C 0.1 0.8 -2.3
C 1.6 0.7 -2.3
C 2.8 0.7 -2.2
C 0.4 -0.3 1.3
C 0.8 -1.1 2.1
C 1.2 -2.0 3.1
H -3.4 1.0 0.0
H -0.2 -1.0 -1.1
H 0.6 1.5 0.2
H -0.2 1.8 -2.2
H -0.3 0.3 -3.2
H 3.8 0.7 -2.2
H 0.5 -2.8 3.3
H 2.2 -2.5 2.7
H 1.5 -1.6 4.0

Saddle point (Å), 81.6 kcal/mol above the start
O -1.0 2.4 1.2
C -0.9 1.3 0.6
N -1.9 0.5 0.2
C -1.4 -0.2 -0.9
O -2.1 -1.0 -1.5
C 0.1 0.0 -1.1
C 0.5 0.6 0.3
C 0.3 1.1 -2.2
C 1.7 1.4 -2.4
C 2.9 1.6 -2.5
C 0.5 -0.4 1.3
C -0.2 -1.2 2.0
C -0.5 -2.3 2.9
H -1.1 -0.5 1.4
H 0.6 -0.9 -1.3
H 1.3 1.3 0.3
H -0.3 2.0 -2.0
H -0.2 0.7 -3.1
H 3.9 1.8 -2.6
H -1.5 -2.7 2.7
H 0.2 -3.1 2.7
H -0.4 -2.0 3.9

Product (Å), 20.6 kcal/mol from the start
O -2.0 2.2 1.1
C -2.0 1.4 0.2
N -2.2 0.6 -0.7
C -1.3 -0.4 -1.2
O -1.8 -1.4 -1.7
C 0.2 -0.1 -1.2
C 0.8 -0.0 0.1
C 0.4 1.2 -2.0
C 1.8 1.4 -2.3
C 3.0 1.5 -2.5
C 0.2 -0.4 1.2
C -0.5 -0.7 2.3
C -0.4 -2.1 2.9
H -1.0 0.1 2.9
H 0.6 -0.9 -1.8
H 1.8 0.3 0.2
H 0.0 2.1 -1.5
H -0.1 1.2 -3.0
H 4.1 1.7 -2.7
H -1.5 -2.4 3.0
H 0.1 -2.7 2.3
H -0.0 -2.0 3.9

Bond lengths, start to saddle to product (Å; atoms in order): C2–C7 1.54, 1.65, 3.12; N3–H14 1.01, 1.72, 3.72; C12–H14 5.13, 1.29, 1.09